Calculated barriers (gas phase, electronic energies; closed-shell steps only; from a machine-learned potential, ±0.9 kcal/mol)

**CP(C)CC(=O)OC(=O)CBr**

| product | barrier (kcal/mol) |
|---|---|
| CP(C)C=C=O.O=C(O)CBr | 36.5 |
| CP(C)CC(=O)O.O=C=CBr | 38.8 |
| C=C(O)OC(=O)CBr.C=PC | 53.5 |
| CP(C)CC(=O)O/C(O)=C\Br | 71.5 |

---

**CC(=O)OC(=O)Cc1ccc(F)cc1**

| product | barrier (kcal/mol) |
|---|---|
| CC(=O)O/C(O)=C\c1ccc(F)cc1 | 71.8 |
| C[C@@]12OC(=O)CC3=C[C@@H]1C(F)=C[C@H]3O2 | 75.5 |
| C=C(O)OC(=O)Cc1ccc(F)cc1 | 77.7 |
| C=C1OC(=O)C[C@@H]2C=CC(F)=C[C@H]2O1 | 79.6 |